Calculated start, saddle point and product (gas phase, electronic energies; ±1.3 kcal/mol)

CC1=C(C)N(C)OC1 → C/N=C(\C)C(C)C=O

Reactant (Å):
C -0.800 -2.247 0.053
C -0.097 -0.975 -0.269
C -0.003 0.151 0.442
C -0.600 0.517 1.755
N 0.909 1.067 -0.148
C 0.402 2.417 -0.330
O 1.111 0.559 -1.494
C 0.818 -0.832 -1.447
H -0.087 -3.064 0.175
H -1.481 -2.532 -0.750
H -1.379 -2.165 0.971
H -1.305 1.343 1.658
H 0.182 0.827 2.449
H -1.127 -0.331 2.184
H -0.546 2.427 -0.876
H 1.144 2.984 -0.883
H 0.277 2.870 0.650
H 0.370 -1.112 -2.401
H 1.739 -1.416 -1.306

Transition state (Å), 44 kcal/mol above it:
C -0.444 -2.239 0.139
C 0.158 -0.960 -0.337
C 0.069 0.287 0.308
C -0.938 0.518 1.410
N 0.818 1.273 -0.144
C 0.423 2.625 0.185
O 1.682 -0.004 -1.938
C 0.784 -0.982 -1.688
H 0.273 -2.810 0.733
H -0.723 -2.861 -0.713
H -1.328 -2.090 0.752
H -1.781 1.102 1.039
H -0.483 1.083 2.223
H -1.323 -0.411 1.817
H -0.631 2.835 -0.025
H 1.042 3.313 -0.383
H 0.596 2.817 1.248
H -0.026 -1.083 -2.436
H 1.364 -1.924 -1.755

Product (Å), at -32 kcal/mol:
C -0.535 -2.159 0.258
C 0.054 -1.047 -0.595
C -0.194 0.363 -0.087
C 0.150 0.639 1.356
N -0.613 1.208 -0.944
C -0.809 2.597 -0.567
O 2.219 -2.052 -0.239
C 1.548 -1.208 -0.780
H -0.011 -2.260 1.206
H -0.441 -3.112 -0.261
H -1.590 -1.975 0.452
H -0.427 1.464 1.763
H 1.209 0.886 1.446
H -0.029 -0.240 1.969
H -1.868 2.763 -0.362
H -0.544 3.219 -1.418
H -0.229 2.925 0.297
H -0.375 -1.058 -1.600
H 2.009 -0.469 -1.462

Bond lengths, start to saddle to product (Å; atoms in order): N5–O7 1.45, 2.37, 4.37; C8–H18 1.09, 1.11, 2.10; C2–H18 2.19, 2.11, 1.09